[R][SiH2]Cl with N,N-dimethylvinylamine (addition): computed barriers against R (gas phase, electronic energies; relative to separate molecules; lowest routes found; machine-learned potential, ±0.03 eV)

R = silyl: C=CN(C)C.[SiH3][SiH2]Cl → CN(C)CC[SiH]([SiH3])Cl

| R | barrier (eV) | reaction energy (eV) |
|---|---|---|
| 2-oxopropyl | 1.18 | -1.30 |
| silyl | 1.45 | -1.34 |
| dimethylphosphino | 1.51 | -1.31 |
| ethyl | 1.60 | -1.25 |
| methyl | 1.63 | -1.28 |